Isomers by computed energy, kcal/mol (electronic energies, gas phase; best shapes found; from a machine-learned potential, ±0.6 kcal/mol)

| isomer | energy |
|---|---|
| NS(=O)(=O)CC(=O)O | 0 |
| NS(=O)(=O)C=C(O)O | 15 |
| N=S(=O)(O)CC(=O)O | 24 |
| NS(=O)(O)=CC(=O)O | 34 |

---

| isomer | energy |
|---|---|
| N=C[C@]1(C#CO)CN[C][C@H]1N | 0 |
| N=CC(C#CO)CNC#CN | 8 |
| N=CC(C#CO)C/N=C\[C]N | 15 |

---

| isomer | energy |
|---|---|
| C=C1CC=C/C1=N/C=N/O | 0 |
| CC1=CCC=C1N=C=NO | 8 |
| CC1=C(N=C=NO)C=CC1 | 9 |
| CC1C=CC=C1N=C=NO | 10 |
| C=C1CCC=C1N=C=NO | 11 |
| C[C@H]1CC=C[C@@]12N=C2N=O | 45 |

---

| isomer | energy |
|---|---|
| CC1N=C(S)C=C1O | 0 |
| CC1=NC(=S)CC1O | 2 |
| CC1(O)C=CC(S)=N1 | 3 |
| CC1=C(O)CC(S)=N1 | 3 |
| C=C1N=C(S)CC1O | 6 |
| CC1=NC(S)=CC1O | 9 |
| C[C@]12N=C(S)C[C@H]1O2 | 15 |

---

| isomer | energy |
|---|---|
| C/C=C(\Cl)C(N)/C=N/C | 0 |
| C/C=C(Cl)/C(N)=C\NC | 3 |
| C/C=C(\Cl)[C@H]1N[C@@H]1NC | 15 |
| C/C=C(\Cl)C([NH3+])/[C-]=N/C | 64 |

---

| isomer | energy |
|---|---|
| CCN(C=O)C(=O)Cl | 0 |
| CCO/C=N/C(=O)Cl | 18 |
| CC/N=C/OC(=O)Cl | 21 |
| CCO/C(Cl)=N/C=O | 25 |

---

| isomer | energy |
|---|---|
| C/C(Br)=C/C=N\C(=O)Cl | 0 |
| CC1(Br)C=CN=C(Cl)O1 | 0 |
| CC1(Cl)N=CC=C(Br)O1 | 3 |
| CC1=CC=NC(Cl)(Br)O1 | 5 |
| Cl[C@H]1N=C[C@@H]2C[C@]2(Br)O1 | 23 |

---

| isomer | energy |
|---|---|
| C[C@H]1C(=N)NN[C@H]1C | 0 |
| C[C@@H](C#N)[C@H](C)NN | 5 |
| CC(=C=N)C(C)NN | 33 |
| C[C@H]1[C]NC[C@@H]1NN | 46 |

---

| isomer | energy |
|---|---|
| N=C1OCSC1(F)F | 0 |
| N#CC(F)(F)SCO | 9 |
| N#COCSC(F)F | 17 |
| NC(OC=S)=C(F)F | 21 |
| F[C@]12N[C@@]1(F)OCS2 | 31 |

---

| isomer | energy |
|---|---|
| CC1=NC(=O)CC1Br | 0 |
| CC1=NC(=O)C(Br)C1 | 2 |
| C=CC(C)(Br)N=C=O | 12 |
| C[C@]1(N=C=O)C[C@@H]1Br | 20 |
| C=C(Br)/C(C)=N\C=O | 27 |
| C=C(C)C(Br)OC#N | 40 |